Calculated reactions and barriers (gas phase, no zero-point energy; products apart; machine-learned potential)

NN[CH2:1][S:2]/[C:3](N=[O:4])=N/O → NN[CH:1]=[S:2].ON=[C:3]=N[OH:4] (fragmentation): broken C1–H5, S2–C3; formed O4–H5; activation energy 36.1 ± 2.1 kcal/mol, ΔE = 4.0 ± 2.1 kcal/mol

NNCS/C(N=O)=[N:1]/[OH:2] → NNCS/C(N=O)=[NH+:1]/[O-:2] ([1,2] hydrogen shift): broken O2–H3; formed N1–H3; activation energy 58.5 ± 2.1 kcal/mol, ΔE = 4.5 ± 2.1 kcal/mol

O=N/C(=N\O)S[CH2:3][NH:2][NH2:1] → O=N/C(=N\O)S[CH:3]=[NH:2].[NH3:1] (loss of ammonia): broken N1–N2, C3–H4; formed N1–H4; activation energy 60.0 ± 2.1 kcal/mol, ΔE = -12.4 ± 2.1 kcal/mol


C[CH:1]1C(C(N)=S)=C[CH2:2]1 → C/[CH:1]=C(/C=[CH2:2])C(N)=S (ring opening): broken C1–C2; activation energy 33.6 ± 0.6 kcal/mol, ΔE = -6.1 ± 0.6 kcal/mol

C[CH:1]1C(C(N)=S)=C[CH2:2]1 → C/[CH:1]=C(\C=[CH2:2])C(N)=S (ring opening): broken C1–C2; activation energy 37.8 ± 0.6 kcal/mol, ΔE = -5.5 ± 0.6 kcal/mol

CC1CC=C1C([NH2:1])=[S:2] → CC1CC=C1C(=[NH:1])[SH:2] ([1,3] hydrogen shift): broken N1–H3; formed S2–H3; activation energy 40.0 ± 0.6 kcal/mol, ΔE = 12.8 ± 0.6 kcal/mol

CC1C[CH:1]=[C:2]1C([NH2:3])=[S:4] → C[C@@H]1C[CH2:1][C@:2]12C(=[NH:3])[S:4]2 (rearrangement): broken N3–H5; formed C1–H5, C2–S4; activation energy 65.2 ± 0.6 kcal/mol, ΔE = 13.0 ± 0.6 kcal/mol

CC1C(C(N)=[S:2])=C[CH2:1]1 → CC1/C(=C(\N)[SH:2])C=[CH:1]1 ([1,5] hydrogen shift): broken C1–H3; formed S2–H3; activation energy 68.9 ± 0.6 kcal/mol, ΔE = 18.6 ± 0.6 kcal/mol

NC(=S)[C:3]1=[CH:2]CC1[CH3:1] → NC(=S)[C@@:3]12[C@@H](C[CH2:2]1)[CH2:1]2 (rearrangement): broken C1–H4; formed C1–C3, C2–H4; activation energy 79.6 ± 2.1 kcal/mol, ΔE = 5.2 ± 0.6 kcal/mol


O1SO[CH2:3][CH:2]1[Br:1] → O1SO[CH:3]=[CH:2]1.[BrH:1] (loss of hydrogen bromide): broken Br1–C2, C3–H4; formed Br1–H4; activation energy 53.2 ± 0.4 kcal/mol, ΔE = 26.7 ± 0.5 kcal/mol

C1O[S:3][O:4][CH:2]1[Br:1] → C(O[S:3][Br:1])[CH:2]=[O:4] (rearrangement): broken Br1–C2, S3–O4; formed Br1–S3; activation energy 55.0 ± 2.0 kcal/mol, ΔE = -8.6 ± 0.4 kcal/mol

BrC1O[S:3][O:2][CH2:1]1 → BrC(O[SH:3])[CH:1]=[O:2] (rearrangement): broken C1–H4, O2–S3; formed S3–H4; activation energy 62.1 ± 2.0 kcal/mol, ΔE = -2.7 ± 0.5 kcal/mol